Computed activation energies (gas phase, electronic energies; closed-shell steps only; machine-learned potential)

# CCCC(C)C(F)=C(C)C

| product | barrier (kJ/mol) | kind |
|---|---|---|
| C/C=C(\F)C(C)C.C=CC | 254 ± 3 | loss of propene |
| CCCC(C)=C=C(C)C.F | 294 ± 3 | loss of hydrogen fluoride |
| C.C=C(C)/C(F)=C/CCC | 339 ± 9 | loss of methane |
| C=C(C)C(F)=C(C)C.CC | 471 ± 3 | loss of ethane |
| C[C@H]1C[C@@H](C)C(C)(C)[C@H]1F | 491 ± 3 |  |

# CCSNC

| product | barrier (kJ/mol) | kind |
|---|---|---|
| CC=S.CN | 237 ± 1 | loss of methylamine |
| C=C.CNS | 247 ± 2 | loss of ethylene |
| C=[NH2+].CC[S-] | 353 ± 2 |  |

# C#C/C=C(/N)[O-]

| product | barrier (kJ/mol) | kind |
|---|---|---|
| [CH-]=C=CC(=N)O | 160 ± 2 | [1,3] hydrogen shift |
| C#CCC(=N)[O-] | 181 ± 2 | [1,3] hydrogen shift |
| C#CC#C[O-].N | 248 ± 2 | loss of ammonia |